Calculated reactions, lowest barriers found (gas phase, no zero-point energy; relative to the pair in contact; machine-learned potential, ±0.7 kcal/mol)

CS(=O)(=O)Cl.C[C+](C)C
  CC(C)C[O+]=S(C)(=O)Cl   activation energy 19.8 kcal/mol, ΔE +5.8 kcal/mol
C[C+](C)C.O=S(=O)(Cl)CF
  CC(C)C[O+]=S(=O)(Cl)CF   activation energy 20.4 kcal/mol, ΔE +8.1 kcal/mol
  CC1(C)CS(O)(Cl)(CF)=[O+]1   activation energy 75.2 kcal/mol, ΔE +31.3 kcal/mol